Easiest reactions found, calculated (electronic energies, gas phase; relative to separate molecules; products apart, ions in contact; closed-shell steps only)

{
 "reactant": "CC1=C(C)S1.S=CN1CN1",
 "reactions_ev": [
  {
   "product": "C/C([S-])=C(\\C)[NH+]1CN1C=S",
   "barrier": 1.04,
   "reaction_energy": -0.67,
   "error": 0.03
  }
 ]
}

{
 "reactant": "C[C@H](Cl)C[C@H](S)C[SiH3]",
 "reactions_ev": [
  {
   "product": "C=CCC(S)C[SiH3].Cl",
   "barrier": 2.5,
   "reaction_energy": 0.98,
   "error": 0.02,
   "type": "loss of hydrogen chloride"
  },
  {
   "product": "C[C@H](Cl)C[C@@H](C)S[SiH3]",
   "barrier": 3.14,
   "reaction_energy": -0.67,
   "error": 0.02
  }
 ]
}

{
 "reactant": "CON=C=NO.NC#CC#CO",
 "reactions_ev": [
  {
   "product": "CO/N=C(/[N-]O)C(O)=C=C=C=[NH2+]",
   "barrier": 0.44,
   "reaction_energy": -0.57,
   "error": 0.1,
   "type": "addition"
  }
 ]
}

{
 "reactant": "NOC(N)(N)C(N)=C=S",
 "reactions_ev": [
  {
   "product": "NC#C[S-].NOC(N)=[NH2+]",
   "barrier": 1.15,
   "reaction_energy": 0.94,
   "error": 0.03,
   "type": "dissociation"
  }
 ]
}

{
 "reactant": "CON1CC(CN)OC(=O)O1",
 "reactions_ev": [
  {
   "product": "COC(=O)OC(CN)CN=O",
   "barrier": 1.95,
   "reaction_energy": -0.82,
   "error": 0.03
  },
  {
   "product": "CO/N=C/C(CN)OC(=O)O",
   "barrier": 2.05,
   "reaction_energy": -1.52,
   "error": 0.09
  },
  {
   "product": "CON(C/C=C/N)OC(=O)O",
   "barrier": 2.74,
   "reaction_energy": -0.09,
   "error": 0.03
  },
  {
   "product": "CON(C/C=C\\N)OC(=O)O",
   "barrier": 2.79,
   "reaction_energy": -0.13,
   "error": 0.03
  }
 ]
}

{
 "reactant": "B1CCC12CN2.C#CCOC=N",
 "reactions_ev": [
  {
   "product": "C=C(COC=N)B1CCC12CN2",
   "barrier": 1.37,
   "reaction_energy": -2.23,
   "error": 0.04,
   "type": "addition"
  }
 ]
}

{
 "reactant": "CC(C)/C(O)=C1\\NC1S",
 "reactions_ev": [
  {
   "product": "CC(C)/C(O)=C(\\N)C=S",
   "barrier": 1.61,
   "reaction_energy": -1.28,
   "error": 0.03
  },
  {
   "product": "CC(C)C(O)C(=N)C=S",
   "barrier": 1.87,
   "reaction_energy": -1.2,
   "error": 0.03
  },
  {
   "product": "CC(C)/C(O)=C/NC=S",
   "barrier": 2.28,
   "reaction_energy": -1.65,
   "error": 0.03
  },
  {
   "product": "CC(C)C(=O)C(=N)CS",
   "barrier": 2.58,
   "reaction_energy": -1.72,
   "error": 0.04
  },
  {
   "product": "CC(C)C([O-])=C=[NH+]CS",
   "barrier": 2.64,
   "reaction_energy": 0.02,
   "error": 0.03
  },
  {
   "product": "CC(C)/C(O)=C1C=N/1.S",
   "barrier": 2.89,
   "reaction_energy": 1.38,
   "error": 0.03,
   "type": "loss of hydrogen sulfide"
  }
 ]
}

{
 "reactant": "CC(C)(N)C1=C(N)C1",
 "reactions_ev": [
  {
   "product": "C.C/C(N)=C1\\CC1=N",
   "barrier": 3.09,
   "reaction_energy": 0.39,
   "error": 0.03,
   "type": "loss of methane"
  },
  {
   "product": "CC(=C=N)C(C)(C)N",
   "barrier": 3.23,
   "reaction_energy": -1.04,
   "error": 0.02
  },
  {
   "product": "C.CC(=N)C1=C(N)C1",
   "barrier": 3.65,
   "reaction_energy": 0.42,
   "error": 0.09,
   "type": "loss of methane"
  }
 ]
}

{
 "reactant": "C=C/C(=C\\Cl)N(CC)NC",
 "reactions_ev": [
  {
   "product": "C=C/C(CCl)=N\\CC.C=N",
   "barrier": 1.84,
   "reaction_energy": -0.29,
   "error": 0.03
  },
  {
   "product": "C=C.C=C/C(CCl)=N/NC",
   "barrier": 2.32,
   "reaction_energy": 0.39,
   "error": 0.03,
   "type": "loss of ethylene"
  },
  {
   "product": "C=C.C=C/C(CCl)=N\\NC",
   "barrier": 2.38,
   "reaction_energy": 0.47,
   "error": 0.03,
   "type": "loss of ethylene"
  }
 ]
}

{
 "reactant": "COCC1(C)CN(N)CC1=O",
 "reactions_ev": [
  {
   "product": "C=C(O)C(C)(CN=N)COC",
   "barrier": 2.33,
   "reaction_energy": 0.8,
   "error": 0.03
  },
  {
   "product": "COCC1(C)CN=CC1=O.N",
   "barrier": 2.65,
   "reaction_energy": -0.57,
   "error": 0.03,
   "type": "loss of ammonia"
  },
  {
   "product": "COCC1(C)C=NCC1=O.N",
   "barrier": 3.28,
   "reaction_energy": -0.52,
   "error": 0.03,
   "type": "loss of ammonia"
  },
  {
   "product": "COCC1(C)[CH-][NH+](N)CC1=O",
   "barrier": 3.68,
   "reaction_energy": 2.23,
   "error": 0.03,
   "type": "[1,2] hydrogen shift"
  },
  {
   "product": "C.CC1(C=O)CN(N)CC1=O",
   "barrier": 4.19,
   "reaction_energy": 0.02,
   "error": 0.09,
   "type": "loss of methane"
  },
  {
   "product": "COCC(C)(C)C(=O)CN=N",
   "barrier": 5.05,
   "reaction_energy": 0.44,
   "error": 0.03
  }
 ]
}

{
 "reactant": "O=C([BH2-]Oc1[nH]o[nH]o[n+]1Cl)C(O)P",
 "reactions_ev": [
  {
   "product": "O[C@H](P)C(=[OH+])[BH2-]O[C@]12NON1ON2Cl",
   "barrier": 4.09,
   "reaction_energy": 1.17,
   "error": 0.04
  }
 ]
}

{
 "reactant": "CC(=O)C1C=CC(=[NH2+])O1",
 "reactions_ev": [
  {
   "product": "C/C(O)=C1/C=CC(=[NH2+])O1",
   "barrier": 2.23,
   "reaction_energy": -0.27,
   "error": 0.03,
   "type": "[1,3] hydrogen shift"
  },
  {
   "product": "CC(=[OH+])C1C=C=C(N)O1",
   "barrier": 3.68,
   "reaction_energy": 3.06,
   "error": 0.03,
   "type": "[1,5] hydrogen shift"
  },
  {
   "product": "CC(=O)C1C=[O+]C(=N)C1",
   "barrier": 4.37,
   "reaction_energy": 1.62,
   "error": 0.03
  },
  {
   "product": "NC1=C[C@H]2CC(=O)[C@H]2[OH+]1",
   "barrier": 4.89,
   "reaction_energy": 2.47,
   "error": 0.03
  }
 ]
}